Computed reactant, transition state and product (gas phase, no zero-point energy; ±0.02 eV)

CO/C=C(\F)OCO → C=O.COCC(=O)F (loss of formaldehyde)

15
reactant, positions in Å
C 1.01 -0.05 2.62
O -0.24 -0.12 1.96
C -0.14 -0.57 0.69
C -1.01 -0.22 -0.25
F -1.98 0.68 -0.01
O -1.06 -0.75 -1.48
C -0.66 0.16 -2.51
O 0.71 0.39 -2.50
H 0.81 0.22 3.65
H 1.65 0.70 2.16
H 1.52 -1.02 2.59
H 0.63 -1.30 0.45
H -1.23 1.08 -2.40
H -0.90 -0.34 -3.44
H 0.92 0.96 -1.75

15
transition state, 1.16 eV above the reactant
C 1.32 0.19 2.12
O -0.05 0.07 1.78
C -0.22 -0.47 0.53
C -1.42 -0.26 -0.14
F -2.25 0.65 0.35
O -1.63 -0.68 -1.30
C -0.44 0.15 -2.44
O 0.57 0.50 -1.73
H 1.35 0.56 3.14
H 1.82 0.89 1.46
H 1.82 -0.78 2.07
H 0.27 -1.42 0.33
H -1.14 0.92 -2.75
H -0.34 -0.72 -3.08
H 0.36 0.22 -0.59

15
product, -0.54 eV relative to the reactant
C 1.20 0.13 2.37
O -0.12 0.07 1.87
C -0.14 -0.40 0.56
C -1.51 -0.28 -0.05
F -2.34 0.48 0.66
O -1.85 -0.76 -1.08
C -0.13 0.34 -3.12
O 0.77 0.68 -2.40
H 1.13 0.50 3.39
H 1.81 0.82 1.77
H 1.67 -0.85 2.37
H 0.15 -1.45 0.48
H -1.00 1.00 -3.30
H -0.14 -0.63 -3.63
H 0.53 0.17 -0.10

Bond lengths, start to saddle to product (Å; atoms in order): O6–C7 1.43, 1.84, 2.89; O8–H15 0.96, 1.19, 2.37; C3–H15 3.07, 1.44, 1.10